Calculated relative energies of isomers, kJ/mol (electronic energies, gas phase; best shapes found; machine-learned potential, ±3 kJ/mol)

O=C(CC(F)F)On1cccc1 < C#CC/C=N/OC(=O)CC(F)F < C#CC/C=N/O/C(O)=C\C(F)F
0, 142, 228

CC(=O)NCC(N)F < CC(=O)NC(F)CN < C/C(O)=N\C(F)CN < C=C(O)NC(F)CN < CC(=O)N[C-](F)C[NH3+]
0, 9, 71, 110, 293

C=CCCC(=O)OC=N < C=CCCC(=O)ON=C < C=CC/C=C(\O)ON=C
0, 152, 242

C=C(C)/C(=N\C)C(=C)NC < C=NC(C(=C)NC)=C(C)C < C=C(C)C(=N\C)/C(C)=N\C < C=N[C@@]1(C(=C)NC)C[C@@H]1C
0, 9, 17, 53

CC(=O)CC(F)c1ccncc1 < C[C@@]12C[C@H](F)C3=C[C@@H]1N=C[C@H]3O2 < C[C@@]12C[C@@H](F)C3=C[C@@H]1N=C[C@H]3O2
0, 313, 324

C=CC/C=N/OC(=O)CF < C=C/C=C/NOC(=O)CF < CC1C/C1=N\OC(=O)CF < C=CC/C=N/O/C(O)=C\F
0, 18, 71, 102

C=C=N/C=C(/O)C#N < C=C=N[C@@H]1O[C@H]1C#N < C#C/N=C\C(O)C#N
0, 64, 76

COC(=O)C(F)CC(C)=O < CO[C@@]1(O)CC(=O)C[C@@H]1F < C=C(O)CC(F)C(=O)OC < C=C1C[C@@H](F)[C@](O)(OC)O1 < CO[C@@]1(O)OC(C)=C[C@H]1F < COC1=C(F)CC(C)(O)O1
0, 27, 49, 66, 69, 120

[C-]#[N+]C1=CC(=S)C#CC1 < C=C1C#CC(SC#N)=C1 < N#CSC1=C=C2CC2=C1
0, 93, 206

NCC(=O)C(S)S < NCC(O)C(=S)S < NCC(O)=C(S)S < NC[C@@]1(O)S[C@@H]1S < NCC(O)(S)C=S
0, 1, 18, 23, 31